Calculated reactions and barriers (gas phase, no zero-point energy; relative to separate molecules; products apart, ions in contact; closed-shell steps only)

C=NC#C[BH:1]O.C[NH:2][S:3]C(F)=S → C=NC#C[B:1](O)[S:3]C(F)=S.C[NH2:2] (exchange): broken B1–H4, N2–S3; formed B1–S3, H4–N2; activation energy 69 ± 1 kcal/mol, energy change -27 ± 1 kcal/mol

C=N[C:1]#[C:2]BO.FC(=S)S[NH:4][CH3:3] → C=N/[C:1](=[C:2](\BO)[NH:4]SC(F)=S)[CH3:3] (two become one): broken C3–N4; formed C1–C3, C2–N4; activation energy 69 ± 1 kcal/mol, energy change -41 ± 1 kcal/mol

CC1=[CH:2]SC=CC1=[CH2:1] → CC1=C2C=CS[CH:2]1[CH2:1]2 (ring closure (ring of 4)): formed C1–C2; activation energy 84 ± 1 kcal/mol, energy change 61 ± 1 kcal/mol

CC1=CS[CH:2]=CC1=[CH2:1] → CC1=CS[CH:2]2C=C1[CH2:1]2 (ring closure (ring of 4)): formed C1–C2; activation energy 84 ± 1 kcal/mol, energy change 64 ± 1 kcal/mol

C=C1C=[CH:1][S:2]C=[C:3]1C → C=C1C=[CH:1][C:3]1(C)C=[S:2] ([1,3] shift of a group): broken C1–S2; formed C1–C3; activation energy 96 ± 2 kcal/mol, energy change 39 ± 1 kcal/mol

COC[C:1](F)([SiH3:2])[S:3][NH2:4] → COC[C:1](F)=[S:3].[SiH3:2][NH2:4] (fragmentation): broken C1–Si2, S3–N4; formed Si2–N4; activation energy 31 ± 1 kcal/mol, energy change -9 ± 1 kcal/mol

COC[C:1](SN)([F:2])[SiH3:3] → COC[C:1](SN)=[SiH2:3].[FH:2] (loss of hydrogen fluoride): broken C1–F2, Si3–H4; formed F2–H4; activation energy 60 ± 1 kcal/mol, energy change 25 ± 1 kcal/mol

C=[C:3]=[CH:2]P/C(C)=N\[BH2:1] → C=[CH:3][CH:2]1PC(C)=N[BH:1]1 (rearrangement): broken B1–H4; formed B1–C2, C3–H4; activation energy 16 ± 1 kcal/mol, energy change -26 ± 1 kcal/mol

CC(C)[N:2](C#[C:1]C)[CH2:3][NH2:4] → CC(C)[N:2]=C=[CH:1]C.[CH2:3]=[NH:4] (fragmentation): broken N2–C3, N4–H5; formed C1–H5; activation energy 39 ± 1 kcal/mol, energy change 8 ± 1 kcal/mol

CC#C[N:1](C(C)C)[CH2:2][NH2:3] → CC#C[NH:1]C(C)C.[CH2:2]=[NH:3] (fragmentation): broken N1–C2, N3–H4; formed N1–H4; activation energy 61 ± 1 kcal/mol, energy change 20 ± 1 kcal/mol

C[C:1]#CN(CN)[CH:2](C)C → C/[CH:1]=[C-]/[N+](CN)=[C:2](C)C ([1,4] hydrogen shift): broken C2–H3; formed C1–H3; activation energy 61 ± 1 kcal/mol, energy change 25 ± 1 kcal/mol

CC(C)[N:2](C#[C:1]C)[CH2:3]N → CC(C)[N:2]=C=[C:1](C)[CH2:3]N ([1,3] shift of a group): broken N2–C3; formed C1–C3; activation energy 69 ± 1 kcal/mol, energy change -16 ± 1 kcal/mol

CB[C@@H](CC)[CH2:1][C@@:2]1([SiH3])N(C)[O:3]1 → CBC(CC)/[CH:1]=[C:2](/[SiH3])N(C)[OH:3] (rearrangement): broken C1–H4, C2–O3; formed O3–H4; activation energy 59 ± 1 kcal/mol, energy change -12 ± 1 kcal/mol

C=CC(=O)[CH:1](Br)[O:2]/[N:3]=C/CC → C=CC(=O)[C:1](Br)=[O:2].CCC=[NH:3] (fragmentation): broken C1–H4, O2–N3; formed N3–H4; activation energy 55 ± 2 kcal/mol, energy change -21 ± 1 kcal/mol

CC/[CH:4]=[N:3]/OC(Br)C(C=[CH2:1])=[O:2] → CC[C@@H:4]1[O:2]C2=C[CH2:1][N:3]1O[C@@H]2Br (rearrangement): formed C1–N3, O2–C4; activation energy 64 ± 1 kcal/mol, energy change 58 ± 1 kcal/mol

CC/[CH:4]=[N:3]/OC(Br)C(C=[CH2:1])=[O:2] → CC[C@@H:4]1[CH2:1]C=C2[C@@H](Br)O[N:3]1[O:2]2 (rearrangement): formed C1–C4, O2–N3; activation energy 66 ± 1 kcal/mol, energy change 52 ± 1 kcal/mol

C=CC(=[O:1])[CH:2](Br)O/N=C/CC → C=C/C([OH:1])=[C:2](/Br)O/N=C/CC ([1,3] hydrogen shift): broken C2–H3; formed O1–H3; activation energy 72 ± 1 kcal/mol, energy change 8 ± 1 kcal/mol

O=C1NC2[S:1][O:2][N:3]12 → O=C1NC2[S:1](=[O:2])[N:3]12 ([1,2] shift of a group): broken O2–N3; formed S1–N3; activation energy 21 ± 2 kcal/mol, energy change -33 ± 1 kcal/mol

O=C1N[CH:1]2SO[N:2]12 → [O-]C1=[N:2]OS[CH:1]=[NH+]1 (ring opening): broken C1–N2; activation energy 28 ± 2 kcal/mol, energy change -8 ± 1 kcal/mol

O=[C:1]1[NH:2][CH:3]2SO[N:4]12 → O1S[CH:3]=[N:4]1.O=[C:1]=[NH:2] (retro-[2+2] cycloaddition): broken C1–N4, N2–C3; activation energy 30 ± 1 kcal/mol, energy change -12 ± 1 kcal/mol

C=[C:3](/C(N)=[C:4](\C)N)[CH:2](Cl)N=[CH2:1] → C=[C:3]=C(N)[C:4](C)(N)[CH2:1]/N=[CH:2]/Cl ([3,3] sigmatropic shift): broken C2–C3; formed C1–C4; activation energy 33 ± 1 kcal/mol, energy change 12 ± 1 kcal/mol

C=C(/C(=C(\C)N)[NH2:3])C(Cl)[N:2]=[CH2:1] → C=C1/C(=C(\C)N)[NH:3][CH2:1][NH:2]C1Cl (rearrangement): broken N3–H4; formed C1–N3, N2–H4; activation energy 51 ± 1 kcal/mol, energy change -13 ± 1 kcal/mol

C=C(/C(N)=C(\C)N)[CH:2](Cl)[N:1]=C → C=C(/C(N)=C(\C)N)[C-:2](Cl)[NH+:1]=C ([1,2] hydrogen shift): broken C2–H3; formed N1–H3; activation energy 75 ± 1 kcal/mol, energy change 19 ± 1 kcal/mol

C=NC(Cl)C(/C(=C(\C)N)[NH2:2])=[CH2:1] → C=NC(Cl)/C(=C(/C(C)=[NH2+])[NH-:2])[CH3:1] ([1,4] hydrogen shift): broken N2–H3; formed C1–H3; activation energy 77 ± 2 kcal/mol, energy change 27 ± 2 kcal/mol

C=NC(Cl)[C:1](=C)/[C:2](=C(\C)N)[NH2:3] → C=NC(Cl)[CH:1]=C.CC(N)=[C:2]=[NH:3] (fragmentation): broken C1–C2, N3–H4; formed C1–H4; activation energy 110 ± 1 kcal/mol, energy change 38 ± 1 kcal/mol

CN1C(C)(CF)CC[S:2][CH2:1]1 → C[N+](C(C)(CF)CC[S-:2])=[CH2:1] (ring opening): broken C1–S2; activation energy 55 ± 1 kcal/mol, energy change 50 ± 1 kcal/mol

C[N:1]1CSCC[C:2]1(C)[CH2:3][F:4] → C[N:1]1CSCC[C:2](C)([F:4])[CH2:3]1 (rearrangement): broken N1–C2, C3–F4; formed N1–C3, C2–F4; activation energy 58 ± 1 kcal/mol, energy change -3 ± 1 kcal/mol

CC1([CH2:2]F)CCSC[N:1]1C → CC1([CH-:2]F)CCSC[NH+:1]1C ([1,3] hydrogen shift): broken C2–H3; formed N1–H3; activation energy 72 ± 1 kcal/mol, energy change 66 ± 1 kcal/mol

C[N:1]1CSCC[C:2]1(CF)[CH3:3] → C[NH:1]CSCC[C:2](CF)=[CH2:3] (rearrangement): broken N1–C2, C3–H4; formed N1–H4; activation energy 76 ± 1 kcal/mol, energy change 16 ± 1 kcal/mol

CN1C(C)(CF)C[CH2:3][S:2][CH2:1]1 → CN(C(C)(CF)C[CH3:3])[CH:1]=[S:2] (rearrangement): broken C1–H4, S2–C3; formed C3–H4; activation energy 79 ± 2 kcal/mol, energy change -2 ± 1 kcal/mol

CN1C(C)(CF)C[CH2:3][S:2][CH2:1]1 → CN1[C@@](C)(CF)C[C@H:3]([SH:2])[CH2:1]1 (rearrangement): broken C1–S2, C3–H4; formed C1–C3, S2–H4; activation energy 89 ± 1 kcal/mol, energy change 0 ± 1 kcal/mol

CC1=C[S:1][CH2:2][C:3](C)(C)[CH2:4]1 → CC(C=[S:1])=[CH2:4].C[C:3](C)=[CH2:2] (retro-[4+2] cycloaddition): broken S1–C2, C3–C4; activation energy 57 ± 1 kcal/mol, energy change 40 ± 1 kcal/mol

CC1=C[S:1][CH2:2]C(C)(C)[CH2:3]1 → C/C(C=[S:1])=[CH:3]/C(C)(C)[CH3:2] (rearrangement): broken S1–C2, C3–H4; formed C2–H4; activation energy 94 ± 2 kcal/mol, energy change 21 ± 1 kcal/mol

CC1=[CH:1][S:2][CH2:3]C(C)(C)C1 → CC(CC(C)(C)[CH:3]=[S:2])=[CH2:1] (rearrangement): broken C1–S2, C3–H4; formed C1–H4; activation energy 95 ± 2 kcal/mol, energy change 24 ± 1 kcal/mol

CC1=CS[CH2:1][C:2](C)(C)[CH2:3]1 → C/C(=C/S[CH3:1])[CH:3]=[C:2](C)C (rearrangement): broken C1–C2, C3–H4; formed C1–H4; activation energy 105 ± 1 kcal/mol, energy change 22 ± 1 kcal/mol

C[NH:4][O:3][NH:2]C=[CH2:1] → C[NH+:4]([CH2:1]C=[NH:2])[O-:3] ([2,3] sigmatropic shift): broken N2–O3; formed C1–N4; activation energy 9 ± 1 kcal/mol, energy change -22 ± 1 kcal/mol

C=C[NH:1][O:2]NC → C=C[NH-:1].C[NH+]=[O:2] (dissociation): broken N1–O2; activation energy 14 ± 2 kcal/mol, energy change 10 ± 2 kcal/mol

CNO[NH:2]C=[CH2:1] → CNO/[N:2]=C/[CH3:1] ([1,3] hydrogen shift): broken N2–H3; formed C1–H3; activation energy 57 ± 1 kcal/mol, energy change -14 ± 1 kcal/mol